Substituent effects on [R]C1C[OH+]1, calculated (gas phase, no zero-point energy; closed-shell steps only; lowest routes found; ±0.012 eV)

R = isopropenyl: C=C(C)C1C[OH+]1 → C=C(C)/C=[O+]/C

R,barrier / eV,reaction energy / eV
tert-butyl,2.62,-0.74
ethyl,2.63,-0.74
isopropenyl,2.69,-1.06
cyano,2.70,-0.39
chloromethyl,2.73,-0.38